Lowest calculated barriers found (gas phase, electronic energies; reactants and products apart; closed-shell steps only; machine-learned potential)

{
 "reactant": "CN1C=C1N.N/C=C\\SC=O",
 "reactions_ev": [
  {
   "product": "CN1C(=[NH2+])[C@@H]1[C@H]([O-])S/C=C\\N",
   "reaction_energy": -0.75,
   "barrier": 0.34,
   "error": 0.03,
   "type": "addition"
  },
  {
   "product": "CN1C=C1NC(O)S/C=C\\N",
   "reaction_energy": -0.31,
   "barrier": 1.77,
   "error": 0.03,
   "type": "addition"
  }
 ]
}

---

{
 "reactant": "CSC1CC1.[SiH3]CC1CC1",
 "reactions_ev": [
  {
   "product": "C.C1CC1C[SiH2]SC1CC1",
   "reaction_energy": -1.18,
   "barrier": 3.4,
   "error": 0.03
  }
 ]
}

---

{
 "reactant": "C=CC(=O)OCCCO",
 "reactions_ev": [
  {
   "product": "C=CC(=O)O.C=CCO",
   "reaction_energy": 0.71,
   "barrier": 2.39,
   "error": 0.02
  },
  {
   "product": "C=CCOC(=O)C=C.O",
   "reaction_energy": 0.57,
   "barrier": 3.08,
   "error": 0.02,
   "type": "loss of water"
  },
  {
   "product": "C=C=C(O)OCCCO",
   "reaction_energy": 1.91,
   "barrier": 3.4,
   "error": 0.02,
   "type": "[1,3] hydrogen shift"
  },
  {
   "product": "C=CC(=O)OCC.C=O",
   "reaction_energy": 0.78,
   "barrier": 4.11,
   "error": 0.02,
   "type": "loss of formaldehyde"
  }
 ]
}

---

{
 "reactant": "CS[C@@](F)(C(C)=O)[C@H](C)N",
 "reactions_ev": [
  {
   "product": "CC=N.CS/C(F)=C(/C)O",
   "reaction_energy": 1.57,
   "barrier": 1.79,
   "error": 0.03
  },
  {
   "product": "CS/C(C(C)=O)=C(\\C)N.F",
   "reaction_energy": -0.19,
   "barrier": 2.36,
   "error": 0.03,
   "type": "loss of hydrogen fluoride"
  },
  {
   "product": "CS[C@](F)(C(C)=N)[C@@H](C)O",
   "reaction_energy": 0.29,
   "barrier": 2.44,
   "error": 0.03
  },
  {
   "product": "C=C(O)[C@](F)(SC)[C@H](C)N",
   "reaction_energy": 0.64,
   "barrier": 3.2,
   "error": 0.03,
   "type": "[1,3] hydrogen shift"
  },
  {
   "product": "C.CS[C@@]1(F)C(=O)N[C@H]1C",
   "reaction_energy": 0.48,
   "barrier": 3.9,
   "error": 0.03,
   "type": "loss of methane"
  },
  {
   "product": "C=C=O.CS[C@H](F)[C@H](C)N",
   "reaction_energy": 1.2,
   "barrier": 4.15,
   "error": 0.03,
   "type": "loss of ketene"
  },
  {
   "product": "CC=N.CSC(F)C(C)=O",
   "reaction_energy": 1.0,
   "barrier": 4.23,
   "error": 0.03
  }
 ]
}

---

{
 "reactant": "C=CC(=O)OCC(=C)C",
 "reactions_ev": [
  {
   "product": "C=C1CCCC(=O)OC1",
   "reaction_energy": -0.51,
   "barrier": 2.23,
   "error": 0.02
  },
  {
   "product": "CC1=COC(=O)CCC1",
   "reaction_energy": -0.62,
   "barrier": 2.35,
   "error": 0.02
  },
  {
   "product": "C=C1C(=O)OCC1(C)C",
   "reaction_energy": -0.8,
   "barrier": 4.07,
   "error": 0.02
  }
 ]
}

---

{
 "reactant": "C#C/C=C\\C(=O)OCCCl",
 "reactions_ev": [
  {
   "product": "ClCCOC1=CC=C=CO1",
   "reaction_energy": 1.58,
   "barrier": 1.61,
   "error": 0.03,
   "type": "ring closure (ring of 6)"
  },
  {
   "product": "O=C=CC=C=COCCCl",
   "reaction_energy": 0.92,
   "barrier": 2.84,
   "error": 0.03,
   "type": "[1,5] shift of a group"
  }
 ]
}

---

{
 "reactant": "CC(C)(S)C/C(S)=C/O",
 "reactions_ev": [
  {
   "product": "CC1(C)C[C@@H](S)[C@H](O)S1",
   "reaction_energy": -0.64,
   "barrier": 2.21,
   "error": 0.03
  },
  {
   "product": "CC(C)(S)CC(=S)C=O.[H][H]",
   "reaction_energy": 1.2,
   "barrier": 2.88,
   "error": 0.03,
   "type": "loss of hydrogen"
  },
  {
   "product": "C=C(C)C/C(S)=C/O.S",
   "reaction_energy": 0.83,
   "barrier": 2.96,
   "error": 0.03,
   "type": "loss of hydrogen sulfide"
  },
  {
   "product": "CC(C)(S)CC(=S)CO",
   "reaction_energy": 0.1,
   "barrier": 3.03,
   "error": 0.03
  },
  {
   "product": "CC(C)(S)/C=C(/S)C=O.[H][H]",
   "reaction_energy": 1.35,
   "barrier": 3.1,
   "error": 0.03,
   "type": "loss of hydrogen"
  },
  {
   "product": "C/C(S)=C/O.CC(C)=S",
   "reaction_energy": 0.76,
   "barrier": 3.19,
   "error": 0.03
  },
  {
   "product": "C.CC(=S)C/C(S)=C/O",
   "reaction_energy": 0.74,
   "barrier": 4.01,
   "error": 0.09,
   "type": "loss of methane"
  }
 ]
}

---

{
 "reactant": "CC1(C)/C(=C/N)COCC1N",
 "reactions_ev": [
  {
   "product": "CC(C)=C(CN)COCC=N",
   "reaction_energy": 0.91,
   "barrier": 2.48,
   "error": 0.03
  },
  {
   "product": "C=C(CN)C(C)(C)C(N)C=O",
   "reaction_energy": 0.27,
   "barrier": 2.73,
   "error": 0.03
  },
  {
   "product": "CC1(C)[C@@H](N)COC[C@@H]1C=N",
   "reaction_energy": -0.02,
   "barrier": 2.96,
   "error": 0.03,
   "type": "[1,3] hydrogen shift"
  },
  {
   "product": "C=C1[C@@H](N)OC[C@H](N)C1(C)C",
   "reaction_energy": -0.14,
   "barrier": 3.15,
   "error": 0.09,
   "type": "[1,3] shift of a group"
  },
  {
   "product": "CC1(C)[C@H](C=N)COC[C@@H]1N",
   "reaction_energy": -0.03,
   "barrier": 3.33,
   "error": 0.03
  },
  {
   "product": "C[C@@]12C[C@]1(CN)COC[C@H]2N",
   "reaction_energy": 0.52,
   "barrier": 3.79,
   "error": 0.09
  }
 ]
}